Calculated reactions (gas phase, no zero-point energy; relative to separate molecules; closed-shell steps only)

reaction, barrier (kcal/mol)
BrC1CC=CC1.N=C/C=C/F -> F[C@H]1C=CN[C@@H]2C[C@@H](Br)C[C@H]12 | 27 ± 1
BrC1CC=CC1.N=C/C=C/F -> F[C@H]1C=CN[C@H]2C[C@H](Br)C[C@@H]12 | 27 ± 1
BrC1CC=CC1.N=C/C=C/F -> N=CC[C@H](F)[C@@H]1C=C[C@@H](Br)C1 | 36 ± 1
BrC1CC=CC1.N=C/C=C/F -> FC=C=CN[C@H]1CC[C@H](Br)C1 | 51 ± 1
C=C/C=C/OC.CC(=O)NCCCl -> CO[C@H]1C=CC[C@@](C)(NCCCl)O1 | 36 ± 1
C=COC.CC(Cl)CC(=O)O -> CO[C@H](C)OC(=O)C[C@@H](C)Cl | 24 ± 1
C=COC.CC(Cl)CC(=O)O -> COCCO/C(O)=C\C(C)Cl | 60 ± 1
C=COC.CC(Cl)CC(=O)O -> COCCOC(=O)CC(C)Cl | 70 ± 1
C=COC.CC(Cl)CC(=O)O -> C=COCC(O)(O)CC(C)Cl | 84 ± 1
C=COC.CC(Cl)CC(=O)O -> CO[C@H](C)C[C@@H](Cl)CC(=O)O | 91 ± 1
O=C(C[N+](=O)[O-])OO[N+](=O)[O-] -> O=C(/C=[N+](\[O-])O)OO[N+](=O)[O-] | 57 ± 1
O=C(C[N+](=O)[O-])OO[N+](=O)[O-] -> O=C(/C=[N+](/[O-])O)OO[N+](=O)[O-] | 58 ± 1
O=C(C[N+](=O)[O-])OO[N+](=O)[O-] -> C=[N+]([O-])OC(=O)OO[N+](=O)[O-] | 60 ± 1
CP(C)C(S)Cl.NC1=C=NN=C1 -> CP(C)C([S-])Cl.Nc1c#[n+][nH]c1 | 9 ± 2
C=[N+](C)[O-].CN(C)CCCl -> CN(C)CCON(C)CCl | 33 ± 1
C=[N+](C)[O-].CN(C)CCCl -> CN(C)CC(Cl)CN(C)O | 44 ± 1
C=[N+](C)[O-].CN(C)CCCl -> CN(O)CC(CCl)N(C)C | 45 ± 1
C=[N+](C)[O-].CN(C)CCCl -> CN(O)CCN(C)CCCl | 48 ± 1
C=[N+](C)[O-].CN(C)CCCl -> C=NC.C[N+](C)([O-])CCCl | 48 ± 1
C=COC.CC(Cl)c1ccncc1 -> CO[C@H](C)[C@@H]1C=NC=C/C1=C(\C)Cl | 43 ± 1
C=COC.CC(Cl)c1ccncc1 -> C=C(OC)[C@H]1C=C([C@H](C)Cl)CC=N1 | 61 ± 1
C=COC.CC(Cl)c1ccncc1 -> CO[C@H](C)[C@](C)(Cl)c1ccncc1 | 73 ± 2
C[C@H]1CCO[C@@H]1C=N -> C=CCCO/C=C/N | 59 ± 1
C[C@H]1CCO[C@@H]1C=N -> CC1CCO/C1=C/N | 70 ± 1
C[C@H]1CCO[C@@H]1C=N -> C=N.CC1=COCC1 | 77 ± 1
C[C@H]1CCO[C@@H]1C=N -> CC(C=C=N)CCO | 77 ± 1
C[C@H]1CCO[C@@H]1C=N -> C=C[C@H](C)[C@H](O)C=N | 85 ± 1
C[C@]12CCO[C@H]1CSN2 -> CC1(CCO)C=CSN1 | 70 ± 1
C[C@]12CCO[C@H]1CSN2 -> C=C1CCOC1CSN | 75 ± 1
C[C@]12CCO[C@H]1CSN2 -> C.C1CC2=NSCC2O1 | 103 ± 1
C[C@]12CCO[C@H]1CSN2 -> C/C1=N\SCCOCC1 | 108 ± 1
C[C@]12CCO[C@H]1CSN2 -> C/C1=C/COCCSN1 | 109 ± 1
C[C@H]1CN[C@H](C)[C@H]1O -> CC1=CC(C)CN1.O | 72 ± 1
C[C@H]1CN[C@H](C)[C@H]1O -> C.C[C@H]1CN=C[C@H]1O | 83 ± 2
C[C@H]1CN[C@H](C)[C@H]1O -> CCCNC(C)C=O | 84 ± 1
C[C@H]1CN[C@H](C)[C@H]1O -> C=C[C@@H](O)[C@@H](C)CN | 85 ± 1
C[C@H]1CN[C@H](C)[C@H]1O -> C[C@@H]1C[C@@](C)(O)CN1 | 95 ± 1
C[C@H]1CN[C@H](C)[C@H]1O -> CC1=CC(C)NC1.O | 112 ± 1
O=C=C1OCC1NO -> O=C=COC/C=[NH+]/[O-] | 43 ± 1
O=C=C1OCC1NO -> O=C1CC(NO)C1=O | 44 ± 2
O=C=C1OCC1NO -> O=C(NO)C1=CCO1 | 49 ± 1
O=C=C1OCC1NO -> OC#COC/C=N/O | 49 ± 1
O=C=C1OCC1NO -> [O-]C#COC/C=[NH+]/O | 53 ± 2
O=C=C1OCC1NO -> O=C=COC/C=N/O | 53 ± 2
O=C=C1OCC1NO -> O=C=C1NC(O)CO1 | 63 ± 1
O=C=C1OCC1NO -> N=C1COC1=C=O.O | 64 ± 1
C=C(O)[C@H](F)C#C[C@H](N)F -> C=C=O.NC(F)C=C=CF | 51 ± 1
C=C(O)[C@H](F)C#C[C@H](N)F -> CC(=O)[C@H](F)C#C[C@H](N)F | 61 ± 1
C=C(O)[C@H](F)C#C[C@H](N)F -> C=C1O/C(=C/[C@H](N)F)[C@H]1F | 78 ± 1